Isomers by computed energy, kcal/mol (gas phase, no zero-point energy; best shapes found)

CCC(C=O)c1cccs1 < CC/C(=C\O)c1cccs1 < CC/C(C=O)=C1/C=CCS1 < C=C=CC(=S)C(C=O)CC
0.0, 4.9 ± 0.7, 7.6 ± 0.7, 44.3 ± 0.7

---

O=CCO/C=N\S < C1=NSOCCO1 < S=NC1OCCO1
0.0, 1.2 ± 2.1, 14.6 ± 2.1

---

CSN[C@H](F)[C@H]1CP1 < CSNC(F)C(C)=P < C=C(P)C(F)NSC
0.0, 3.1 ± 0.6, 5.8 ± 0.6

---

CO[C@H]1OCC[C@H]1C=O < COCCC(C=O)C=O < COCC/C(C=O)=C\O
0.0, 8.7 ± 0.4, 9.8 ± 0.4

---

C=C(C)CCC=O < CC/C=C/CC=O < O[C@H]1CC[C@@H]2C[C@@H]21 < O=CCCC1CC1 < O/C=C/CC1CC1
0.0, 1.7 ± 0.3, 4.6 ± 0.3, 8.2 ± 0.3, 16.8 ± 0.3

---

S=C1NCCS1 < SC1=NCCS1 < S=C=NCCS < C1=NCCSS1 < C/C=N\C(=S)S
0.0, 9.3 ± 0.4, 12.2 ± 0.4, 14.2 ± 0.4, 21.8 ± 0.4